[R]CCC#N: computed barriers for 11 substituents R (gas phase, no zero-point energy; closed-shell steps only; lowest routes found; from a machine-learned potential, ±1.3 kcal/mol)

R = allyl: C=CCCCC#N → C=CCCC1C=N1

| R | barrier relative to R = H (kcal/mol) | reaction energy (kcal/mol) |
|---|---|---|
| ethyl | 0 | +45 |
| propargyl | +1 | +44 |
| mercapto | 0 | +44 |
| tert-butyl | 0 | +45 |
| allyl | +1 | +45 |
| propynyl | +1 | +45 |
| H | 0 | +45 |
| 2-hydroxyethyl | +2 | +46 |
| ethynyl | +2 | +44 |
| bromo | -2 | +43 |
| carbamoyl | +1 | +43 |
(R = H: 88 kcal/mol)